Computed reactions, easiest found (electronic energies, gas phase; products apart; ±0.6 kcal/mol)

{
  "reactant": "CCC(=O)NCC#N",
  "reactions_kcal_mol": [
    {
      "product": "CC/C(O)=N\\CC#N",
      "barrier": 46.0,
      "reaction_energy": 11.7,
      "type": "[1,3] hydrogen shift"
    },
    {
      "product": "C/C=C(\\O)NCC#N",
      "barrier": 72.5,
      "reaction_energy": 24.2,
      "type": "[1,3] hydrogen shift"
    },
    {
      "product": "CC=C=O.N#CCN",
      "barrier": 75.8,
      "reaction_energy": 40.5
    },
    {
      "product": "C/C=C1/NCC(=N)O1",
      "barrier": 85.0,
      "reaction_energy": 20.3
    },
    {
      "product": "CC.N#CCN=C=O",
      "barrier": 86.0,
      "reaction_energy": 20.9,
      "type": "loss of ethane"
    },
    {
      "product": "CCC(=O)N1CC1=N",
      "barrier": 89.3,
      "reaction_energy": 39.0
    },
    {
      "product": "CC1C(=N)CNC1=O",
      "barrier": 108.7,
      "reaction_energy": -3.5
    }
  ]
}

{
  "reactant": "CC(N)=C=CC=O",
  "reactions_kcal_mol": [
    {
      "product": "C/C(N)=C1\\C=CO1",
      "barrier": 43.8,
      "reaction_energy": 13.4,
      "type": "ring closure (ring of 4)"
    },
    {
      "product": "CC1=C(/C=C\\O)N1",
      "barrier": 44.7,
      "reaction_energy": 36.5
    },
    {
      "product": "CC(=N)C1=CC1O",
      "barrier": 45.8,
      "reaction_energy": 23.6
    },
    {
      "product": "CC(=N)/C=C\\C=O",
      "barrier": 51.4,
      "reaction_energy": -12.7,
      "type": "[1,3] hydrogen shift"
    },
    {
      "product": "C=C(N)/C=C\\C=O",
      "barrier": 55.1,
      "reaction_energy": -11.7,
      "type": "[1,3] hydrogen shift"
    },
    {
      "product": "CC(N)=C=C=CO",
      "barrier": 68.9,
      "reaction_energy": 17.9,
      "type": "[1,3] hydrogen shift"
    },
    {
      "product": "C#CC(C)=N.C=O",
      "barrier": 81.1,
      "reaction_energy": 31.3,
      "type": "loss of formaldehyde"
    }
  ]
}

{
  "reactant": "C#CN(C)C1(C)CCN1",
  "reactions_kcal_mol": [
    {
      "product": "C=C=NC.CC1=NCC1",
      "barrier": 33.7,
      "reaction_energy": 1.1
    },
    {
      "product": "C=C1CCN1.C=C=NC",
      "barrier": 45.4,
      "reaction_energy": 7.4
    },
    {
      "product": "CN1[C]C[C@H]2CN[C@]21C",
      "barrier": 56.1,
      "reaction_energy": -9.9
    },
    {
      "product": "C#CN(C)C(=C)CCN",
      "barrier": 69.7,
      "reaction_energy": -5.3
    },
    {
      "product": "CN=C=CCCC(C)=N",
      "barrier": 82.1,
      "reaction_energy": -31.8
    }
  ]
}